Computed reactions and their energies (gas phase, electronic energies; machine-learned potential, ±0.4 kcal/mol)

Reactant: ClC(Cl)=C1NN1
Product: N=C1NC1(Cl)Cl
Reaction energy: -24.6 kcal/mol

Reactant: ClC(Cl)=C1NN1
Product: ClC(Cl)=C1[N-][NH2+]1
Reaction energy: 18.1 kcal/mol

Reactant: ClC(Cl)=C1NN1
Product: ClC1(Cl)C2NN21
Reaction energy: 8.3 kcal/mol